Easiest reactions found, calculated (gas phase, no zero-point energy; products apart; from a machine-learned potential, ±0.3 kcal/mol)

From CC(O)F
1. CC=O.F; ΔE = 11.9 kcal/mol; activation energy 45.2 kcal/mol
2. C=CO.F; ΔE = 21.1 kcal/mol; activation energy 57.9 kcal/mol
3. C=CF.O; ΔE = 24.6 kcal/mol; activation energy 78.7 kcal/mol
4. CC(=O)F.[H][H]; ΔE = 15.0 kcal/mol; activation energy 87.6 kcal/mol
5. C.O=CF; ΔE = 7.2 kcal/mol; activation energy 89.3 kcal/mol
6. OCCF; ΔE = 12.0 kcal/mol; activation energy 94.3 kcal/mol